Partners for BrCc1ccco1: lowest computed barriers found (gas phase, electronic energies; relative to the pair in contact; products in contact; ±3 kJ/mol)

hydronium: Br.C=C1C=CC=[O+]1.O, barrier 6 kJ/mol, ΔE -7 kJ/mol
hydroxide: Br[CH-]c1ccco1.O, barrier 11 kJ/mol, ΔE -7 kJ/mol
cyanomethanide: N#CCCc1ccco1.[Br-], barrier 15 kJ/mol, ΔE -247 kJ/mol
acetaldehyde enolate: C=COCc1ccco1.[Br-], barrier 41 kJ/mol, ΔE -115 kJ/mol
chloride: ClCc1ccco1.[Br-], barrier 51 kJ/mol, ΔE -23 kJ/mol
methanethiolate: C=C1OC=CC1SC.[Br-], barrier 57 kJ/mol, ΔE -77 kJ/mol
borohydride: B.Cc1ccco1.[Br-], barrier 59 kJ/mol, ΔE -65 kJ/mol
ammonium: BrCC1=[O+]CC=C1.N, barrier 62 kJ/mol, ΔE 37 kJ/mol
bromide: C=C1C=CC(Br)O1.[Br-], barrier 88 kJ/mol, ΔE 42 kJ/mol